Lowest calculated barriers found (gas phase, electronic energies; relative to separate molecules; ±4 kJ/mol)

Reactant: CCCC=C=O.c1cc[nH]c1
Product: CCCCC(=O)C1C=CN=C1
Barrier: 170 kJ/mol
Reaction energy: -44 kJ/mol

Reactant: CCCC=C=O.c1cc[nH]c1
Product: CCCCC(=O)n1cccc1
Barrier: 198 kJ/mol
Reaction energy: -149 kJ/mol

Reactant: CCCC=C=O.c1cc[nH]c1
Product: O=C=CCCCC1C=CCN1
Barrier: 308 kJ/mol
Reaction energy: +26 kJ/mol

Reactant: CC(=C=O)c1cccs1.c1cc[nH]c1
Product: C[C@]1(c2cccs2)C(=O)[C@@H]2C=C[C@H]1N2
Barrier: 114 kJ/mol
Reaction energy: -32 kJ/mol

Reactant: CC(=C=O)c1cccs1.c1cc[nH]c1
Product: CC(=C=O)[C@]12SC=C[C@H]1[C@@H]1C=C[C@H]2N1
Barrier: 152 kJ/mol
Reaction energy: +63 kJ/mol

Reactant: CC(=C=O)c1cccs1.c1cc[nH]c1
Product: C=C(C(=O)C1CC=CN1)c1cccs1
Barrier: 165 kJ/mol
Reaction energy: -20 kJ/mol

Reactant: CC(=C=O)c1cccs1.c1cc[nH]c1
Product: C[C@H](C(=O)[C@H]1C=CN=C1)c1cccs1
Barrier: 183 kJ/mol
Reaction energy: -44 kJ/mol

Reactant: CC(=C=O)c1ccc(Cl)cc1.c1cc[nH]c1
Product: CC(=C=O)C1=C[C@H]2C(Cl)=C[C@@H]1[C@@H]1NC=C[C@@H]12
Barrier: 179 kJ/mol
Reaction energy: +81 kJ/mol

Reactant: CC(=C=O)c1ccc(Cl)cc1.c1cc[nH]c1
Product: CC(=C=O)C1=CC=C(Cl)[C@H]([C@@H]2C=CN=C2)C1
Barrier: 248 kJ/mol
Reaction energy: +90 kJ/mol